Computed barriers and reaction energies (electronic energies, gas phase; reactants and products apart)

reactant: CC([PH:3][CH:2]=C=[CH2:1])=[CH2:4]
product: CC(=[PH:3])[CH2:4][CH2:1]C#[CH:2]
bonds: broken C2–P3; formed C1–C4
reaction energy: 4 ± 1 kcal/mol
barrier: 28 ± 1 kcal/mol

reactant: C=[C:1]=CPC(C)=[CH2:2]
product: C=[C:1]1C=[PH]=C(C)[CH2:2]1
bonds: formed C1–C2
reaction energy: 18 ± 2 kcal/mol
barrier: 39 ± 1 kcal/mol

reactant: C[C:3](P[CH:2]=C=[CH2:1])=[CH2:4]
product: C[C:3]1([CH3:4])P[CH:2]1C#[CH:1]
bonds: broken C1–H5; formed C2–C3, C4–H5
reaction energy: -1 ± 1 kcal/mol
barrier: 46 ± 1 kcal/mol

reactant: C=C(C)[PH:2]C=[C:1]=C
product: C=C(C)/[P:2]=C/[CH:1]=C
bonds: broken P2–H3; formed C1–H3
reaction energy: -17 ± 1 kcal/mol
barrier: 46 ± 1 kcal/mol

reactant: C=[C:1]=C[PH:2][C:3](C)=[CH2:4]
product: C=[C:1]1C=[P:2][CH:3](C)[CH2:4]1
bonds: broken P2–H5; formed C1–C4, C3–H5
reaction energy: -36 ± 1 kcal/mol
barrier: 51 ± 2 kcal/mol

reactant: C=[C:1]=C[PH:2][C:3](C)=[CH2:4]
product: C=[CH:1]C=[PH:2].C[C:3]#[CH:4]
bonds: broken P2–C3, C4–H5; formed C1–H5
reaction energy: 24 ± 1 kcal/mol
barrier: 60 ± 1 kcal/mol

* * *

reactant: C=C(CC)[BH:3]C.PC[CH:2]=[CH2:1]
product: C=C(CC)[B:3](C)[CH2:1][CH2:2]CP
bonds: broken B3–H4; formed C1–B3, C2–H4
reaction energy: -30 ± 1 kcal/mol
barrier: 6 ± 1 kcal/mol

* * *

reactant: N=C(S)/[CH:2]=C\[CH3:1].O=C(O)S[CH:4]=[NH:3]
product: N=C(S)[C@H:2](C=[CH2:1])[C@H:4](SC(=O)O)[NH2:3]
bonds: broken C1–H5; formed C2–C4, H5–N3
reaction energy: -17 ± 1 kcal/mol
barrier: 39 ± 1 kcal/mol

* * *

reactant: NC(=[C:1]=O)[C:2](N)(N)[F:3]
product: NC([C:1](=O)[F:3])=[C:2](N)N
bonds: broken C2–F3; formed C1–F3
reaction energy: -34 ± 1 kcal/mol
barrier: 14 ± 1 kcal/mol

reactant: N[C:1](=C=[O:2])[C:3](N)(F)[NH2:4]
product: N[C:1]#C[OH:2].N[C:3](F)=[NH:4]
bonds: broken C1–C3, N4–H5; formed O2–H5
reaction energy: 43 ± 1 kcal/mol
barrier: 53 ± 1 kcal/mol

reactant: NC(F)([C:1](N)=[C:2]=O)[NH2:3]
product: N[C@]1(F)[C@@H:1](N)[C:2](=O)[NH:3]1
bonds: broken N3–H4; formed C1–H4, C2–N3
reaction energy: -16 ± 1 kcal/mol
barrier: 66 ± 1 kcal/mol